Addition, calculated (electronic energies, gas phase; relative to separate molecules; closed-shell steps only; from a machine-learned potential)

barrier in kcal/mol
N#C/C=C/c1ccc([N+](=O)[O-])cc1.[CH2-][S+](C)C>>C[S+](C)CON([O-])c1ccc(/C=C/C#N)cc1  21.3 ± 1.3
C=CO.NC1C=CCC1>>N[C@@H]1CC[C@H](CC=O)C1  25.8 ± 0.6
N=CC(N)=O.NCC#CCS>>NCC#CCSC(N)C(N)=O  34.5 ± 0.8
Br.C1=CC(c2ccco2)CC1>>Br[C@@H]1CCC[C@H]1c1ccco1  35.7 ± 0.8
C=CO.FCC1C=CCC1>>C[C@@H](O)[C@H]1C=CC[C@@H]1CF  38.7 ± 0.7
C#N.N#CCC1C=CCC1>>N#CCC1=CC(C=N)CC1  39.2 ± 0.7
Cl.FC(F)(F)OC1C=CCC1>>FC(F)(F)O[C@@H]1CCC[C@H]1Cl  40.5 ± 0.8
C[Si](C)(C)C1C=CCC1.F>>C[Si](C)(C)[C@@H]1CCC[C@@H]1F  40.6 ± 0.7
F.O=C(O)CC1C=CCC1>>O=C(O)C[C@@H]1CC[C@H](F)C1  43.4 ± 0.7
Clc1ccc(C2C=CCC2)cc1.F>>F[C@@H]1CC[C@@H](c2ccc(Cl)cc2)C1  44.8 ± 0.9
FCC1C=CCC1.S>>FC[C@@H]1CC[C@@H](S)C1  45.5 ± 0.6
F.FC1C=CCC1>>F[C@@H]1CCC[C@H]1F  47.9 ± 0.5
C=COC.FC(F)(F)C1C=CCC1>>CO[C@@H](C)[C@]1(C(F)(F)F)C=CCC1  77.9 ± 2.2
C#CCC1C=CCC1.CS>>C=C(CS)CC1C=CCC1  80.0 ± 2.1
C=CO.FC1C=CCC1>>C[C@@H](O)C1=CCC[C@@H]1F  86.7 ± 0.7